Computed reactions and their energies (gas phase, electronic energies; reactants and products apart; closed-shell steps only)

From C[C@]1(C#CCl)C(=O)[C@@H]1O

| product | reaction energy (kcal/mol) |
|---|---|
| C/C(C#CCl)=C(\O)C=O | -38.6 ± 0.7 |
| C/C(C#CCl)=C\O.[C-]#[O+] | -29.1 ± 0.6 |

From C=C(C(C)OCC)C(C)(C)S

| product | reaction energy (kcal/mol) |
|---|---|
| C/C=C(\C)C(C)(C)S.CC=O | 4.5 ± 0.8 |
| CCO[C@H](C)[C@@H]1CSC1(C)C | -4.4 ± 0.8 |
| C=CC(=C)C(C)(C)S.CCO | 18.4 ± 0.8 |

From ClC1OC12CC2.N=C(N)C(O)Br

| product | reaction energy (kcal/mol) |
|---|---|
| N=C(NC1([C@H](O)Cl)CC1)[C@H](O)Br | -45.2 ± 0.8 |

From C[C@H](CN)[C@](N)(O)Br

| product | reaction energy (kcal/mol) |
|---|---|
| Br.CC(CN)C(N)=O | 1.9 ± 0.6 |
| CC(CN)C(=O)Br.N | 11.4 ± 0.6 |
| CC(CN)C(=N)Br.O | 17.6 ± 0.6 |
| C/C(CN)=C(\N)Br.O | 26.6 ± 0.6 |

From C[C@H](N)[C@H](C)CC(=O)CBr

| product | reaction energy (kcal/mol) |
|---|---|
| C[C@H](N)[C@H](C)C/C(O)=C\Br | 13.1 ± 0.7 |
| C[C@H](N)[C@H](C)/C=C(/O)CBr | 9.1 ± 0.7 |
| C[C@@H]1C[C@](O)(CBr)N[C@H]1C | -8.2 ± 0.7 |
| C.CC(C=N)CC(=O)CBr | 13.4 ± 0.7 |
| CBr.C[C@H](N)[C@H](C)C=C=O | 27.0 ± 0.7 |
| CC=N.CCCC(=O)CBr | 19.1 ± 0.7 |

From CC(=N)CN(C)C1(C)CC1

| product | reaction energy (kcal/mol) |
|---|---|
| C/C(N)=C\N(C)C1(C)CC1 | 5.0 ± 0.7 |
| C=C(N)CN(C)C1(C)CC1 | 6.1 ± 0.7 |
| C=C1CC1.CNCC(C)=N | 34.8 ± 0.7 |
| C=NC1(C)CC1.CC(C)=N | 16.3 ± 0.7 |
| C=C(C)NCC/C(C)=N/C | -8.5 ± 0.7 |
| C.CN(CC#N)C1(C)CC1 | 7.1 ± 0.7 |

From C/N=C(\N)CONC

| product | reaction energy (kcal/mol) |
|---|---|
| CNC1(N)CON1C | 13.1 ± 0.6 |
| C/N=C(\N)CO.C=N | -20.0 ± 0.6 |
| CNO/C=C(\N)NC | 11.2 ± 0.6 |

From CB[C@H](OCO)[C@H](C)N

| product | reaction energy (kcal/mol) |
|---|---|
| C=O.CB[C@H](O)[C@H](C)N | 16.8 ± 0.6 |
| C.CBC(C=N)OCO | 17.0 ± 0.6 |

From CCC(C)(C=S)C=C=S

| product | reaction energy (kcal/mol) |
|---|---|
| CCC1(C)C=[S+]C([S-])=C1 | 6.8 ± 2.1 |
| C#CS.C/C=C(\C)C=S | 32.2 ± 0.7 |
| C#CS.C=C(C=S)CC | 35.2 ± 0.6 |
| C/C(C=S)=C/C=S.C=C | 17.3 ± 0.7 |
| C/C(C=S)=C\C=S.C=C | 15.8 ± 0.7 |
| C#CS.CCC(C)=C=S | 39.2 ± 0.7 |
| CCC1(C)C#CSSC1 | 17.1 ± 0.6 |

From Cc1c(O)c(=O)on1C

| product | reaction energy (kcal/mol) |
|---|---|
| C/N=C(\C)C(=O)C(=O)O | -22.7 ± 0.7 |
| C/N=C(/C)C(=O)C(=O)O | -20.2 ± 0.7 |
| C/N=C(/C)C1(O)OC1=O | 7.9 ± 0.7 |
| C=N/C(C)=C(/O)C(=O)O | -18.8 ± 0.7 |
| CN1OC(=O)[C@H]2O[C@]21C | 23.5 ± 0.6 |

From CC/C(Cl)=C/C(O)CO

| product | reaction energy (kcal/mol) |
|---|---|
| C=O.CCC(Cl)/C=C\O | 19.8 ± 0.6 |
| CC=C=CC(O)CO.Cl | 30.6 ± 0.6 |
| CC[C@]1(Cl)C[C@H](O)CO1 | -13.3 ± 0.7 |
| CC[C@H](Cl)[C@@H]1O[C@H]1CO | 11.0 ± 0.6 |
| CC[C@H](Cl)[C@@H]1OC[C@@H]1O | 9.0 ± 0.6 |
| C=C(O)/C=C(\Cl)CC.O | 6.8 ± 0.6 |
| CC[C@H](Cl)[C@@H]1O[C@@H]1CO | 12.6 ± 0.6 |
| C=C(Cl)CC.O=CCO | 15.8 ± 0.6 |

From C=C(C)C1CC1.PC#CCCl

| product | reaction energy (kcal/mol) |
|---|---|
| CC(C)(C(=C=P)CCl)C1CC1 | -27.8 ± 0.8 |
| CC(CC(P)=C=CCl)C1CC1 | -21.7 ± 0.8 |
| C=C=C(P)C(C)(CCl)C1CC1 | -23.3 ± 0.8 |
| CC(CPC#CCCl)C1CC1 | -25.0 ± 0.8 |
| C=C(C)[C@H]1C[C@H]1[C@@H](C#[PH2])CCl | 19.8 ± 0.8 |